[1,5] hydrogen shift, calculated barrier and reaction energy (gas phase, electronic energies; closed-shell steps only; machine-learned potential)

(barrier, reaction energy; kJ/mol)
CC(C)(C)c1cnn[nH]1 → CC(C)(C)C1C=NN=N1: 231 ± 3, 100 ± 3
CC1=NOCC=N1 → CC1=NC=CON1: 213 ± 2, 31 ± 2
N#Cc1cnn[nH]1 → N#CC1C=NN=N1: 253 ± 2, 123 ± 2
CNC(=O)/C=C(\C)Br → C=C(Br)/C=C(\O)NC: 150 ± 2, 89 ± 2
Clc1ccc(C2C=CC=C2)cc1 → Clc1ccc(C2=CC=CC2)cc1: 114 ± 4, -23 ± 4
C=C=C(COC)C(=O)CCl → C#C/C(COC)=C(\O)CCl: 188 ± 3, 29 ± 3
C1=CC(C2CCC2)C=C1 → C1=CCC(C2CCC2)=C1: 114 ± 2, -10 ± 2
C/C(S)=C(/C)C(=N)[SiH3] → C=C(S)/C(C)=C(\N)[SiH3]: 106 ± 2, -1 ± 2
C/C(N)=C(\C)N=O → C=C(N)/C(C)=N/O: 333 ± 2, -32 ± 2
OB(O)c1cnn[nH]1 → OB(O)C1C=NN=N1: 248 ± 2, 107 ± 2
CC(=O)Oc1cnn[nH]1 → CC(=O)Oc1cn[nH]n1: 206 ± 3, -21 ± 3
c1coc(-c2cnn[nH]2)c1 → c1coc(-c2cn[nH]n2)c1: 207 ± 3, -16 ± 3
Fc1cnn[nH]1 → Fc1cn[nH]n1: 197 ± 2, -33 ± 2
CC#C/C(N=O)=C(/C)F → C=C(F)C(=C=CC)N=O: 307 ± 3, 9 ± 3
ClCC1C=CC=C1 → ClCC1=CC=CC1: 120 ± 2, -9 ± 2
NC(=O)C1C=CC=C1 → NC(=O)C1=CC=CC1: 107 ± 2, -15 ± 2
N#Cc1ccc(C2C=CC=C2)cc1 → N#Cc1ccc(C2=CC=CC2)cc1: 115 ± 4, -24 ± 4
O=C(O)c1cnn[nH]1 → O=C(O)c1cn[nH]n1: 222 ± 2, -9 ± 2
C=C=C1N=CC(C)CS1 → C=CC1=NC=C(C)CS1: 238 ± 3, -99 ± 3
CC1=C[NH+](c2n[nH]c([O-])n2)C1=S → CC1=C(S)[N+](c2n[nH]c([O-])n2)=C1: 207 ± 9, 59 ± 9
COC1C=CC=C1 → COC1=CC=CC1: 111 ± 1, -37 ± 1
C/C=N/C(=C\O)C(S)OC → CC/N=C(\C=O)C(S)OC: 168 ± 3, 22 ± 3
c1csc(-c2cnn[nH]2)c1 → c1csc(-c2cn[nH]n2)c1: 203 ± 3, -21 ± 3
CC(=O)OC1C=CC=C1 → CC(=O)OC1=CC=CC1: 124 ± 2, -12 ± 2
c1ccc(-c2cnn[nH]2)cc1 → c1ccc(-c2cn[nH]n2)cc1: 204 ± 3, -19 ± 3